Computed reactions and their energies (electronic energies, gas phase; reactants and products apart; closed-shell steps only)

{
  "reactant": "N=C1CC(N)=C(O)C1",
  "reactions_ev": [
    {
      "product": "N[C@@]12CC(=O)[C@]1(N)C2",
      "reaction_energy": 0.94,
      "error": 0.02
    },
    {
      "product": "N=C1C[C@@]2(N)C[C@@]12O",
      "reaction_energy": 1.47,
      "error": 0.02
    },
    {
      "product": "CC(=N)CC(N)=C=O",
      "reaction_energy": 0.84,
      "error": 0.02
    },
    {
      "product": "C/C(N)=C(/O)CC#N",
      "reaction_energy": 0.0,
      "error": 0.02
    }
  ]
}
{
  "reactant": "CC1CSCCN1",
  "reactions_ev": [
    {
      "product": "C=CSCC(C)N",
      "reaction_energy": 0.72,
      "error": 0.02
    },
    {
      "product": "C=CCSCCN",
      "reaction_energy": 0.91,
      "error": 0.02
    },
    {
      "product": "C=CNC(C)CS",
      "reaction_energy": 0.73,
      "error": 0.02
    },
    {
      "product": "C[C@@H]1CS[C@H](C)N1",
      "reaction_energy": -0.1,
      "error": 0.02
    },
    {
      "product": "CCC1NCCS1",
      "reaction_energy": 0.02,
      "error": 0.02
    },
    {
      "product": "C/C=N/CCSC",
      "reaction_energy": 0.64,
      "error": 0.02
    },
    {
      "product": "C=NC(C)CSC",
      "reaction_energy": 0.75,
      "error": 0.02
    }
  ]
}
{
  "reactant": "C1O[C@@H]1[C@H]1CO1.C=P",
  "reactions_ev": [
    {
      "product": "C1C[C@@H]([C@H]2CO2)OP1",
      "reaction_energy": -2.91,
      "error": 0.02
    },
    {
      "product": "C1O[C@@H]([C@@H]2CO2)CP1",
      "reaction_energy": -2.17,
      "error": 0.02
    },
    {
      "product": "CP[C@@H]1O[C@H]1[C@@H]1CO1",
      "reaction_energy": -1.3,
      "error": 0.02,
      "type": "addition"
    },
    {
      "product": "C1OPC[C@@H]1[C@H]1CO1",
      "reaction_energy": -2.86,
      "error": 0.02
    }
  ]
}
{
  "reactant": "CC(=O)C1CO1.CCO",
  "reactions_ev": [
    {
      "product": "CCO[C@@](C)(O)[C@H]1CO1",
      "reaction_energy": -0.46,
      "error": 0.02,
      "type": "addition"
    }
  ]
}
{
  "reactant": "C=CC(=C)C.FC(F)(F)OC1CO1",
  "reactions_ev": [
    {
      "product": "C=C/C(C)=C\\CC(O)OC(F)(F)F",
      "reaction_energy": -1.87,
      "error": 0.04
    },
    {
      "product": "CC(C)=CC[C@@H]1O[C@@H]1OC(F)(F)F",
      "reaction_energy": -1.11,
      "error": 0.04,
      "type": "addition"
    },
    {
      "product": "CC(C)=CCC1(OC(F)(F)F)CO1",
      "reaction_energy": -1.1,
      "error": 0.04,
      "type": "addition"
    }
  ]
}
{
  "reactant": "O=C(O)CC1CO1",
  "reactions_ev": [
    {
      "product": "C=CCO.O=C=O",
      "reaction_energy": -0.62,
      "error": 0.01,
      "type": "loss of carbon dioxide"
    },
    {
      "product": "C=C(O)OCC=O",
      "reaction_energy": 0.61,
      "error": 0.01
    },
    {
      "product": "O=C(O)/C=C/CO",
      "reaction_energy": -0.52,
      "error": 0.01
    },
    {
      "product": "O=C(O)/C=C\\CO",
      "reaction_energy": -0.5,
      "error": 0.01
    },
    {
      "product": "O=CCCC(=O)O",
      "reaction_energy": -1.04,
      "error": 0.01
    },
    {
      "product": "C=CCOC(=O)O",
      "reaction_energy": -0.61,
      "error": 0.01
    },
    {
      "product": "CC(=O)CC(=O)O",
      "reaction_energy": -1.22,
      "error": 0.01
    },
    {
      "product": "O=C1CC(O)CO1",
      "reaction_energy": -0.79,
      "error": 0.01
    },
    {
      "product": "OC(O)=CC1CO1",
      "reaction_energy": 0.84,
      "error": 0.01,
      "type": "[1,3] hydrogen shift"
    },
    {
      "product": "CC1CO1.O=C=O",
      "reaction_energy": -0.27,
      "error": 0.01,
      "type": "loss of carbon dioxide"
    },
    {
      "product": "O.O=C=CC1CO1",
      "reaction_energy": 1.62,
      "error": 0.01,
      "type": "loss of water"
    }
  ]
}